Easiest calculated reactions found for CS(=O)(=O)CC=O, by partner (gas phase, no zero-point energy; relative to separate molecules; ±3 kJ/mol)

hydrogen cyanide: CS(=O)(=O)/C=C/OC=N, barrier 156 kJ/mol, ΔE -9 kJ/mol
hydrazine: CS(=O)(=O)CC(O)NN, barrier 79 kJ/mol, ΔE -78 kJ/mol
methyl vinyl ether: COC(C)O/C=C\S(C)(=O)=O, barrier 133 kJ/mol, ΔE -51 kJ/mol
hydrogen bromide: CS(=O)(=O)CC(O)Br, barrier 79 kJ/mol, ΔE -59 kJ/mol
dimethylborane: CB(C)OCCS(C)(=O)=O, barrier 14 kJ/mol, ΔE -245 kJ/mol
cyclopentadiene: CS(=O)(=O)/C=C/OC1C=CCC1, barrier 146 kJ/mol, ΔE -31 kJ/mol
pyrrole: CS(=O)(=O)C[C@@H](O)[C@@H]1C=CN=C1, barrier 154 kJ/mol, ΔE -10 kJ/mol